Easiest reactions found, calculated (gas phase, no zero-point energy; products apart, ions in contact; closed-shell steps only)

Reactions of C=[N+](CC)[B-](F)(F)F
* CCN(CF)B(F)F, activation energy 2.07 ± 0.02 eV   ΔE = 0.78 ± 0.02 eV  ([1,3] shift of a group)
* C/C=[N+](/C)[B-](F)(F)F, activation energy 3.51 ± 0.02 eV   ΔE = -0.17 ± 0.02 eV  ([1,3] hydrogen shift)
* C=NB(F)F.CCF, activation energy 3.70 ± 0.03 eV   ΔE = 2.39 ± 0.02 eV
* F.FB(F)N1CCC1, activation energy 4.25 ± 0.03 eV   ΔE = 1.71 ± 0.02 eV  (loss of hydrogen fluoride)

---

Reactions of COC[O+]1CC1
* C[O+]1CCOC1, activation energy 1.08 ± 0.01 eV   ΔE = -0.86 ± 0.01 eV  ([1,3] shift of a group)
* C/C=[O+]/COC, activation energy 1.71 ± 0.01 eV   ΔE = -1.18 ± 0.01 eV
* C=O.C[O+]1CC1, activation energy 2.53 ± 0.01 eV   ΔE = 0.32 ± 0.01 eV  (loss of formaldehyde)

---

Reactions of CONC/N=N\CF
* CO.N=C/N=N\CF, activation energy 2.40 ± 0.02 eV   ΔE = -0.86 ± 0.02 eV  (loss of methanol)

---

Reactions of NC1CC1=C=C=O
* C=C(C#C[O-])C=[NH2+], activation energy 0.33 ± 0.02 eV   ΔE = -0.41 ± 0.02 eV  (ring opening)
* C=C(N)C=C=C=O, activation energy 2.12 ± 0.02 eV   ΔE = -1.24 ± 0.02 eV

---

Reactions of C#CC1(NO)CCC(C)=C=N1
* CC1(C#N)C=C=C(NO)CC1, activation energy 1.03 ± 0.04 eV   ΔE = -1.59 ± 0.03 eV  ([3,3] sigmatropic shift)
* C#C/C(CCC(C)C#N)=[NH+]/[O-], activation energy 1.87 ± 0.09 eV   ΔE = -2.01 ± 0.03 eV
* C=C1ONC12CCC(C)=C=N2, activation energy 3.45 ± 0.04 eV   ΔE = -0.38 ± 0.03 eV

---

Reactions of CC(=O)[C@]1(O)S[C@@H](Cl)C1=O
* CC(=O)C(=O)C(=O)C(S)Cl, activation energy 1.68 ± 0.04 eV   ΔE = 0.19 ± 0.03 eV
* CC(=O)C(O)=S.O=C=CCl, activation energy 1.95 ± 0.03 eV   ΔE = 1.03 ± 0.03 eV  (retro-[2+2] cycloaddition)
* CC1(O)[S+]2C(Cl)=C([O-])C21O, activation energy 1.99 ± 0.03 eV   ΔE = 1.91 ± 0.03 eV
* CC(=O)C1(O)[S+]2[C-](Cl)C21O, activation energy 3.54 ± 0.03 eV   ΔE = 2.91 ± 0.03 eV